Computed activation energies (gas phase, electronic energies; from a machine-learned potential, ±0.7 kcal/mol)

From C=C(O)C(C)(N)CC(C)=O

| product | barrier (kcal/mol) |
|---|---|
| C[C@@]1(O)CC(=O)[C@@](C)(N)C1 | 36.1 |
| C=C1O[C@@](C)(O)C[C@@]1(C)N | 43.8 |
| C=C(C)OC/C(O)=C(/C)N | 57.0 |
| CC(=O)CC(C)(N)C(C)=O | 62.3 |
| C.C=C1OC(=O)CC1(C)N | 75.8 |
| C=C1C[C@@](C)(N)[C@@H](O)CO1 | 76.7 |
| C=C(OC(C)=O)C(C)(C)N | 84.6 |